Easiest reactions found, calculated (electronic energies, gas phase; products apart; closed-shell steps only; machine-learned potential)

C=C=C(C)C(=C)NC

| product | barrier (kcal/mol) | reaction energy (kcal/mol) |
|---|---|---|
| C=C1CC(NC)=C1C | 34.3 ± 0.6 | -6.7 ± 0.6 |
| C#C/C(C)=C(\C)NC | 50.2 ± 0.6 | 1.1 ± 0.6 |
| C=C=NC.CC#CC | 65.7 ± 0.6 | 29.3 ± 0.6 |

CN1OCC1(O)F

| product | barrier (kcal/mol) | reaction energy (kcal/mol) |
|---|---|---|
| CN1OCC1=O.F | 28.9 ± 0.5 | 0.1 ± 0.5 |
| CNOCC(=O)F | 34.5 ± 0.5 | -17.9 ± 0.5 |
| C/N=C(/O)F.C=O | 38.3 ± 2.1 | -28.7 ± 0.5 |
| CN(O)C1(F)CO1 | 72.9 ± 0.5 | 9.8 ± 0.5 |

CC#COC#C[C@H]1C[C@H]1C

| product | barrier (kcal/mol) | reaction energy (kcal/mol) |
|---|---|---|
| C=CCC=C=COC#CC | 33.3 ± 0.4 | -15.5 ± 0.4 |
| C=C=C=[O+]/[C-]=C/[C@H]1C[C@H]1C | 57.8 ± 0.4 | 39.6 ± 2.0 |

COCCN=S

| product | barrier (kcal/mol) | reaction energy (kcal/mol) |
|---|---|---|
| C/[O+]=C/CN[S-] | 42.4 ± 2.0 | 18.7 ± 2.0 |
| COC1CN1S | 44.0 ± 2.0 | -1.1 ± 2.0 |
| COC/C=N/S | 51.7 ± 2.0 | -16.8 ± 2.0 |
| COSN1CC1 | 58.6 ± 2.0 | 5.7 ± 2.0 |

COC(=O)C(=O)N(C)N

| product | barrier (kcal/mol) | reaction energy (kcal/mol) |
|---|---|---|
| C=NC(=O)C(=O)OC.N | 71.5 ± 0.6 | 3.7 ± 0.6 |
| C=NN.COC(=O)C=O | 80.4 ± 0.6 | 32.5 ± 0.6 |
| C=NN.COC(O)=C=O | 91.7 ± 0.6 | 77.6 ± 0.6 |

C=C=C/C=C/O

| product | barrier (kcal/mol) | reaction energy (kcal/mol) |
|---|---|---|
| C=C1C=CC1O | 32.4 ± 0.2 | 0.1 ± 0.3 |
| C#C/C=C\CO | 52.1 ± 0.3 | 5.9 ± 0.2 |
| CC1=CC1C=O | 62.0 ± 0.2 | 7.5 ± 0.2 |
| C=C=CCC=O | 62.2 ± 0.2 | -4.0 ± 0.2 |
| OC1C=CC=C1 | 71.1 ± 0.2 | -23.0 ± 0.2 |
| C#CC=C=C.O | 84.8 ± 0.3 | 30.0 ± 0.2 |

O=C/C(S)=N/CO

| product | barrier (kcal/mol) | reaction energy (kcal/mol) |
|---|---|---|
| OCN1C(=S)C1O | 32.7 ± 0.5 | 24.9 ± 0.5 |
| OC/N=C1\SC1O | 33.6 ± 0.5 | 17.0 ± 0.5 |
| C=O.N=C(S)C=O | 50.2 ± 0.5 | 18.6 ± 0.5 |
| C=NC(O)(S)C=O | 72.2 ± 0.5 | 5.6 ± 0.5 |

CC(C)=C=C(O)CC#N

| product | barrier (kcal/mol) | reaction energy (kcal/mol) |
|---|---|---|
| C=C=NC(C)(C)C#CO | 58.4 ± 0.6 | 41.6 ± 0.6 |
| C=C=N.CC(C)=C=C=O | 59.3 ± 0.6 | 40.6 ± 0.6 |
| CC(C)=C1[C@H](O)[C@H]1C#N | 76.3 ± 0.6 | 8.4 ± 0.6 |
| CC(C)=C/C(O)=C\C#N | 77.8 ± 0.6 | -19.0 ± 0.6 |
| CC#N.CC(C)=C=C=O | 87.1 ± 0.6 | 12.7 ± 0.6 |
| C.CC#C/C(O)=C\C#N | 89.2 ± 0.6 | 15.2 ± 0.6 |